Calculated barriers (electronic energies, gas phase; relative to separate molecules; closed-shell steps only)

ClC1C=CCC1.[SiH4]
  [SiH3][C@H]1CCC[C@@H]1Cl   barrier 226 ± 2 kJ/mol  (addition)
  [H][H].[SiH3][C@H]1C=C[C@H](Cl)C1   barrier 325 ± 2 kJ/mol
  [H][H].[SiH3]C1(Cl)C=CCC1   barrier 332 ± 2 kJ/mol

* * *

CC(C)(C)C1C=CCC1.[SiH4]
  CC(C)(C)[C@H]1CCC[C@@H]1[SiH3]   barrier 220 ± 3 kJ/mol  (addition)

* * *

NCC1C=CCC1.[SiH4]
  NC[C@H]1CC[C@@H]([SiH3])C1   barrier 217 ± 2 kJ/mol  (addition)
  NC[C@H]1CCC[C@@H]1[SiH3]   barrier 219 ± 2 kJ/mol  (addition)

* * *

CN(C)C.[SiH3]C1C=CCC1
  CN(C)C[C@H]1CCC[C@H]1[SiH3]   barrier 247 ± 3 kJ/mol  (addition)
  CN(C)C[C@H]1CC[C@H]([SiH3])C1   barrier 383 ± 3 kJ/mol  (addition)
  C.C=NC.[SiH3]C1C=CCC1   barrier 386 ± 9 kJ/mol  (loss of methane)

* * *

CN(C)C.SC1C=CCC1
  CN(C)C.SC1=CCCC1   barrier 198 ± 3 kJ/mol  (hydrogen shift, carried by another molecule)
  C=CCC(=C)S.CN(C)C   barrier 331 ± 3 kJ/mol

* * *

CN(C)C.COC(=O)C1C=CCC1
  CO[C@](O)(CN(C)C)[C@@H]1C=CCC1   barrier 356 ± 4 kJ/mol  (addition)

* * *

CN(C)C.NC1C=CCC1
  C[C@H]1[C@@H](N(C)C)CC[C@H]1N   barrier 336 ± 3 kJ/mol
  CN(C)C[C@H]1CC[C@H](N)C1   barrier 384 ± 3 kJ/mol  (addition)

* * *

C=CC1C=CCC1.CP(C)C
  CP(C)CCCC1C=CCC1   barrier 384 ± 3 kJ/mol  (addition)

* * *

CP(C)C.N#CCC1C=CCC1
  CP(C)C[C@H]1CC[C@@H](CC#N)C1   barrier 368 ± 4 kJ/mol  (addition)

* * *

C1=CCCC1.CP(C)C
  C[C@H]1CCC[C@H]1P(C)C   barrier 273 ± 9 kJ/mol

* * *

CP(C)C.FCC1C=CCC1
  C[C@H]1CC[C@H](CF)[C@H]1P(C)C   barrier 272 ± 9 kJ/mol

* * *

C=CO.NC(=O)C1C=CCC1
  N[C@](O)(CC=O)[C@@H]1C=CCC1   barrier 97 ± 3 kJ/mol  (addition)
  NC(=O)[C@H]1CC[C@@H](CC=O)C1   barrier 131 ± 3 kJ/mol  (addition)
  C[C@H](O)[C@H]1C=C(C(N)=O)CC1   barrier 153 ± 3 kJ/mol  (addition)
  C=CO[C@H]1CCC[C@@H]1C(N)=O   barrier 229 ± 3 kJ/mol  (addition)